Calculated reactions, lowest barriers found (gas phase, no zero-point energy; reactants and products apart; closed-shell steps only)

Reactions of C/N=N\CCC(C)Cl
  CCCC(C)Cl.N#N   activation energy 212 ± 9 kJ/mol; ΔE -266 ± 2 kJ/mol  (loss of nitrogen)
  C=NN=C.CC(C)Cl   activation energy 322 ± 2 kJ/mol; ΔE 44 ± 2 kJ/mol

Reactions of C=C=CCCC=S
  C=CSC(=C)C=C   activation energy 101 ± 2 kJ/mol; ΔE -51 ± 2 kJ/mol  ([3,3] sigmatropic shift)
  C#CC1CCCS1   activation energy 160 ± 2 kJ/mol; ΔE -65 ± 2 kJ/mol
  C1#CCSCCC1   activation energy 221 ± 2 kJ/mol; ΔE -3 ± 2 kJ/mol

Reactions of C[C@@H]1CS[C@@H](CC=O)C=N1
  CC1=N[C@@H]2OCC[C@@H]2SC1   activation energy 194 ± 3 kJ/mol; ΔE -22 ± 3 kJ/mol
  C/C=N/C=C\CC=O.C=S   activation energy 228 ± 3 kJ/mol; ΔE 168 ± 3 kJ/mol  (retro-[4+2] cycloaddition)
  CC(C=S)N/C=C\CC=O   activation energy 283 ± 3 kJ/mol; ΔE 73 ± 3 kJ/mol
  C[C@@H]1CS[C@@H](/C=C/O)C=N1   activation energy 295 ± 3 kJ/mol; ΔE 29 ± 3 kJ/mol  ([1,3] hydrogen shift)
  C[C@@H]1CS[C@H]2C=CO[C@H]2N1   activation energy 300 ± 3 kJ/mol; ΔE -12 ± 3 kJ/mol
  C.O=CCC1=CN=CCS1   activation energy 319 ± 3 kJ/mol; ΔE 58 ± 3 kJ/mol  (loss of methane)
  CC(C)/N=C\C(=S)CC=O   activation energy 326 ± 9 kJ/mol; ΔE 72 ± 3 kJ/mol

Reactions of C[C@@H](S)[C@@](C)(ON)C(=O)O
  CC(ON)=C(O)O.CC=S   activation energy 220 ± 3 kJ/mol; ΔE 207 ± 3 kJ/mol
  C[C@@H](S)[C@@]1(C)ONC1(O)O   activation energy 229 ± 3 kJ/mol; ΔE 83 ± 3 kJ/mol
  C[C@@H](S)[C@@]1(C)ONC1=O.O   activation energy 253 ± 3 kJ/mol; ΔE 93 ± 3 kJ/mol  (loss of water)
  C[C@@H](S)[C@@H](C)ON.O=C=O   activation energy 336 ± 3 kJ/mol; ΔE -23 ± 3 kJ/mol  (loss of carbon dioxide)
  C.CC(C=S)(ON)C(=O)O   activation energy 376 ± 9 kJ/mol; ΔE 96 ± 3 kJ/mol  (loss of methane)

Reactions of C[C@@H]1N[C@@H](C)[C@@](C)(O)N1
  CC(=O)[C@H](C)N[C@@H](C)N   activation energy 154 ± 3 kJ/mol; ΔE 19 ± 3 kJ/mol
  CC1=N[C@H](C)N[C@H]1C.O   activation energy 207 ± 3 kJ/mol; ΔE 34 ± 3 kJ/mol  (loss of water)

Reactions of C=C1CCC(=O)C(=C)C1
  C=C=C1CCC(=C)CO1   activation energy 305 ± 2 kJ/mol; ΔE 159 ± 2 kJ/mol  ([3,3] sigmatropic shift)
  O=C1CC[C@@]23CC[C@]12C3   activation energy 328 ± 9 kJ/mol; ΔE 85 ± 2 kJ/mol
  C=C=CC(=C)CCC=O   activation energy 353 ± 9 kJ/mol; ΔE 142 ± 2 kJ/mol
  C=C1CC[C@@]2(O)C(=C)[C@@H]12   activation energy 364 ± 2 kJ/mol; ΔE 143 ± 2 kJ/mol

Reactions of CCN(C)C(=O)OC=S
  C/N=C(/O)OC=S.C=C   activation energy 275 ± 3 kJ/mol; ΔE 184 ± 3 kJ/mol  (loss of ethylene)
  CCSC=O.CN=C=O   activation energy 280 ± 3 kJ/mol; ΔE 33 ± 3 kJ/mol
  CCN(C)[C]O.O=C=S   activation energy 310 ± 3 kJ/mol; ΔE 135 ± 3 kJ/mol
  C=C.CNC(=O)OC=S   activation energy 360 ± 3 kJ/mol; ΔE 90 ± 3 kJ/mol  (loss of ethylene)
  CCN1CC1(O)OC=S   activation energy 367 ± 3 kJ/mol; ΔE 162 ± 3 kJ/mol
  CCN=C=O.COC=S   activation energy 381 ± 3 kJ/mol; ΔE 80 ± 3 kJ/mol

Reactions of C=C(F)C(=S)C1=NOO1.CC1NCCP1
  C[C@@H]1N[C@H]([C@@](C)(F)C(=S)C2=NOO2)CP1   activation energy 128 ± 4 kJ/mol; ΔE -124 ± 4 kJ/mol  (addition)
  C[C@@H]1NC[C@@H](C/C(F)=C(\S)C2=NOO2)P1   activation energy 202 ± 4 kJ/mol; ΔE -94 ± 4 kJ/mol  (addition)

Reactions of FP1CCO1.ON1C/C1=C/S
  C=C.[O-]P(F)[N+]1(O)C/C1=C/S   activation energy 104 ± 3 kJ/mol; ΔE -54 ± 3 kJ/mol

Reactions of COC1CON1.[O-]C(F)=C=[NH+]P
  COC1CON1.O=C(F)/C=N\P   activation energy 143 ± 4 kJ/mol; ΔE -137 ± 4 kJ/mol  (hydrogen shift, carried by another molecule)
  CO[C@@H]1NOC[C@]1(NP)C(=O)F   activation energy 173 ± 4 kJ/mol; ΔE -317 ± 4 kJ/mol

Reactions of C=C(O/C(C)=C\OC)S[SiH3]
  C=C=S.CO/C=C(/C)O[SiH3]   activation energy 120 ± 3 kJ/mol; ΔE 30 ± 3 kJ/mol
  C=C=S.COC([SiH3])C(C)=O   activation energy 205 ± 3 kJ/mol; ΔE 97 ± 3 kJ/mol
  C=C=COC.CC(=O)S[SiH3]   activation energy 234 ± 3 kJ/mol; ΔE 39 ± 3 kJ/mol
  C#CS[SiH3].COCC(C)=O   activation energy 247 ± 3 kJ/mol; ΔE 87 ± 3 kJ/mol
  C=C(C)OC(=C)S[SiH2]OC   activation energy 255 ± 3 kJ/mol; ΔE -171 ± 3 kJ/mol
  CO/C=C(/C)CC(=O)S[SiH3]   activation energy 266 ± 3 kJ/mol; ΔE -124 ± 3 kJ/mol  ([1,3] shift of a group)
  CO[C@@H]1C=C(S[SiH3])O[C@@H]1C   activation energy 361 ± 3 kJ/mol; ΔE -87 ± 3 kJ/mol

Reactions of C=C1CN(O)C1.N#CC1CN=N1
  N#CC1C=NN1CC1CN(O)C1   activation energy 154 ± 4 kJ/mol; ΔE -99 ± 4 kJ/mol  (addition)
  C=C1CN(OC(=N)C2CN=N2)C1   activation energy 212 ± 4 kJ/mol; ΔE -63 ± 4 kJ/mol  (addition)